Computed reactions, easiest found (gas phase, no zero-point energy; products apart; machine-learned potential, ±0.5 kcal/mol)

From O/C(Br)=C\C#CCl

| product | reaction energy (kcal/mol) | barrier (kcal/mol) |
|---|---|---|
| Br.O=C=CC#CCl | 13.5 | 51.7 |